Computed reactions and their energies (electronic energies, gas phase; products apart; ±0.5 kcal/mol)

Reactant: CCC(C)(C)CC(N)O
Product: CCC(C)(C)CC=O.N
Reaction energy: 9 kcal/mol

Reactant: CCC(C)(C)CC(N)O
Product: CCC(C)(C)CC=N.O
Reaction energy: 11 kcal/mol

Reactant: CCC(C)(C)CC(N)O
Product: CCC(C)(C)/C=C/O.N
Reaction energy: 17 kcal/mol

Reactant: CCC(C)(C)CC(N)O
Product: CCC(C)(C)C.NC=O
Reaction energy: -2 kcal/mol

Reactant: C/N=N/C1(F)CO1
Product: CN1N=C(F)CO1
Reaction energy: 6 kcal/mol

Reactant: C/N=N/C1(F)CO1
Product: CN/N=C(/F)C=O
Reaction energy: -22 kcal/mol

Reactant: C/N=N/C1(F)CO1
Product: CN1COC(F)=N1
Reaction energy: -23 kcal/mol

Reactant: C/N=N/C1(F)CO1
Product: C/N=N/C(=O)CF
Reaction energy: -19 kcal/mol

Reactant: C/N=N/C1(F)CO1
Product: C=NNC1(F)CO1
Reaction energy: -2 kcal/mol

Reactant: C/N=N/C1(F)CO1
Product: C=N/N=C(\F)CO
Reaction energy: -19 kcal/mol

Reactant: C/N=N/C1(F)CO1
Product: C=N/N=C1\CO1.F
Reaction energy: 15 kcal/mol